Partners for ClCBr: lowest calculated barriers found (gas phase, electronic energies; reactants and products apart; closed-shell steps only; machine-learned potential)

| partner | products | barrier (kcal/mol) | reaction energy (kcal/mol) |
|---|---|---|---|
| methylenetrimethylphosphorane | CP(C)(C)(C)C(Cl)Br | 13.8 ± 0.6 | -6.4 ± 0.6 |
| phosphaethene | C=[PH](Br)CCl | 40.9 ± 0.4 | -18.7 ± 0.3 |
| pyrrole | ClC[C@H]1C=CN[C@H]1Br | 43.8 ± 0.6 | -8.3 ± 0.6 |
| 1-methoxybutadiene | C/C=C\[C@H](OC)[C@@H](Cl)Br | 47.4 ± 0.6 | -19.1 ± 0.6 |
| formonitrile oxide | ClCO/N=C\Br | 48.0 ± 2.0 | -27.7 ± 0.4 |
| silane | CCl.[SiH3]Br | 61.2 ± 0.3 | -37.6 ± 0.3 |